Lowest calculated barriers found (electronic energies, gas phase; products apart; ±0.6 kcal/mol)

reactant: CC(C)=CCC(=N)Cl
product: CC(C)=CCC#N.Cl
reaction energy: 4.7 kcal/mol
barrier: 38.6 kcal/mol

reactant: CC(C)=CCC(=N)Cl
product: CC(C)=CC=C=N.Cl
reaction energy: 26.8 kcal/mol
barrier: 46.3 kcal/mol

reactant: CC(C)=CCC(=N)Cl
product: C=CC(C)C.N#CCl
reaction energy: 26.6 kcal/mol
barrier: 57.2 kcal/mol

reactant: CC(C)=CCC(=N)Cl
product: CC(C)C1CC(Cl)=N1
reaction energy: 10.9 kcal/mol
barrier: 83.9 kcal/mol

reactant: CC(C)=CCC(=N)Cl
product: CC(C)=CC/C=N\Cl
reaction energy: 27.8 kcal/mol
barrier: 90.4 kcal/mol